Calculated relative energies of isomers, kcal/mol (gas phase, electronic energies; best shapes found; from a machine-learned potential, ±0.6 kcal/mol)

C[C@@H]1C[C@H](N)NN1S < C[C@@H]1C[C@H](N)N1NS < C=CCC(N)NNS < C=CCC(N)[NH2+]N[S-]
0.0, 14.0, 14.5, 37.9